Isomers, calculated energies in kcal/mol (gas phase, electronic energies; best shapes found; machine-learned potential)

N=C=CC1[BH2-][OH+]CC1 < [BH3-][OH+]CC/C=C\C#N < [BH3-][O+]1CCC1CC#N < [BH3-][OH+]C/C=C\C=C=N
0.0, 0.5 ± 0.6, 5.3 ± 0.6, 23.2 ± 0.6

---

CC[SiH]1C/C(=C\P)CCN1 < C=C1CPCN[SiH](CC)C1 < C=N[Si@@H]1CC[C@@](C)(CP)C1 < C=N[Si@@H](CC)C[C@]1(C)CP1 < C=N[SiH](CC)CC(=C)CP
0.0, 0.7 ± 0.7, 8.7 ± 0.7, 19.8 ± 0.7, 22.2 ± 0.7

---

N=C1CSC(OCN)C1 < N=C(CC=O)CSCN < CC(OCN)SCC#N < NCOC1CC(N)=CS1
0.0, 3.4 ± 0.6, 3.8 ± 0.6, 7.0 ± 0.6

---

CC(=O)C(=O)N(C)CF < C=C(O)C(=O)N(C)CF < C=C([O-])/C(O)=[N+](\C)CF
0.0, 8.9 ± 0.6, 43.1 ± 0.6

---

CSC1=CC(N(C)C)C1 < CS[C@@H]1C=C[C@H]1N(C)C < CS[C@@H]1[C@@H]2[C@H]1[C@@H]2N(C)C < CS[C@@H]1[C-]2[C@H]1[C@@H]2[NH+](C)C
0.0, 4.6 ± 0.6, 20.0 ± 0.6, 79.5 ± 0.7

---

C=C[C@H]1[C@@H]2[C@H](C(C)=O)[C@H]12 < C=C[C@H]1[C@@H]2[C@H](CC=O)[C@H]12 < C=C[C@@H]1[C@H]2/C(=C\CO)[C@@H]12 < C=C[C@@H]1[C@@H]2[C@H]1[C@@H]2[C@@H]1CO1
0.0, 6.9 ± 0.4, 22.8 ± 0.4, 27.6 ± 0.4

---

C[C@@H](CO)[C@H]1CS1 < C=C(S)C(C)CO < CC(/C=C/S)CO < C/C(=C\CS)CO
0.0, 1.6 ± 0.5, 2.8 ± 0.5, 3.0 ± 0.5

---

FC1=COCCN1 < C=N/C(F)=C\OC < FC1=C[OH+]CC[N-]1
0.0, 17.5 ± 0.5, 61.4 ± 0.5

---

CC1CC2[PH]3=NC23S1 < CC1CC=C(N=P)S1 < CC(CC=P)SC#N < C[C@@H]1C[C@H]2P3N[C@]23S1
0.0, 1.5 ± 0.6, 7.0 ± 0.6, 16.7 ± 0.6

---

O=C([C@@H]1CN=CN1)[C@@H](O)F < O=C1[C@H](F)O[C@@H]2NCN[C@H]12 < O=C1[C@@H]2CN(CN2)O[C@H]1F < O[C@@]12[C@H](F)ON3C[C@@H]1N2C3 < O=CC(F)ON1CC=NC1 < O=CC(F)ON1C=CNC1 < [O-][C@]12C=[NH+]CN(C1)O[C@H]2F
0.0, 8.5 ± 0.7, 44.5 ± 0.7, 52.8 ± 0.7, 54.4 ± 0.7, 60.4 ± 0.7, 86.5 ± 0.7